Computed reactions and barriers (electronic energies, gas phase; products apart; closed-shell steps only; ±2 kJ/mol)

NCC(=[CH2:1])[CH:2](Br)[O:3][CH3:4]>>NC/C([CH3:1])=[CH:2]\Br.[O:3]=[CH2:4]
broken C2-O3, C4-H5; formed C1-H5
reaction energy 56 kJ/mol, Ea = 234 kJ/mol

NCC(=[CH2:1])[CH:2](Br)[O:3][CH3:4]>>NC/C([CH3:1])=[CH:2]/Br.[O:3]=[CH2:4]
broken C2-O3, C4-H5; formed C1-H5
reaction energy 54 kJ/mol, Ea = 234 kJ/mol

C=C(CN)[CH:1]([Br:2])[O:3][CH3:4]>>C=C(CN)[CH:1]=[O:3].[Br:2][CH3:4]
broken C1-Br2, O3-C4; formed Br2-C4
reaction energy 16 kJ/mol, Ea = 284 kJ/mol

NC[C:2](=[CH2:1])[CH:3]([Br:4])[O:5][CH3:6]>>NC[C:2]([CH2:1][CH3:6])([CH:3]=[O:5])[Br:4]
broken C3-Br4, O5-C6; formed C1-C6, C2-Br4
reaction energy -77 kJ/mol, Ea = 340 kJ/mol